Loss of water, calculated (gas phase, electronic energies; reactants and products apart; closed-shell steps only; machine-learned potential)

barrier, reaction energy in kcal/mol
CO[C@@H](O)[C@H](N)[C@@H](C)O>>C=C[C@@H](N)[C@H](O)OC.O  74.2 ± 0.6  14.4 ± 0.6
ON1C=CCC12CCC2>>C1=CC2(CCC2)N=C1.O  43.0 ± 2.1  -28.7 ± 0.6
C=C(O)C(O)(Br)NC>>C=C(O)/C(Br)=N/C.O  61.8 ± 0.6  6.6 ± 0.6
C=[N+](C)[O-].OCS>>C=S.O.[CH]N(C)O  37.7 ± 0.5  44.3 ± 0.5
CC1=NSC(NO)N(C)C1>>CC1=NSC(=N)N(C)C1.O  63.8 ± 0.8  -36.4 ± 0.7
C/C(=C(\N)O)[C@@H](C)[C@@H](C)O>>C=CC(C)/C(C)=C(/N)O.O  72.8 ± 0.7  20.7 ± 0.7
CC/C=C(/CC)C(N)O>>CC/C=C(\C=N)CC.O  49.7 ± 0.6  8.9 ± 0.6
C=C1[C@@H](O)CN[C@]1(C)OC>>C=C1C=CNC1(C)OC.O  76.6 ± 0.7  3.2 ± 0.7
CC[C@@](C)(Cl)[C@H](N)O>>CCC(C)(Cl)C=N.O  60.0 ± 0.6  15.5 ± 0.6
C=C(O)OCN(C)C(C)C>>C#COCN(C)C(C)C.O  91.5 ± 0.7  42.1 ± 0.7
CC1(CO)BOC1>>CC1=CBOC1.O  72.5 ± 0.5  -16.7 ± 0.5
CC[C@@H](O)[C@H](C)N(C)O>>CCC(O)/C(C)=N\C.O  67.4 ± 0.6  -20.3 ± 0.6
NC#CCC(N)NPO>>NC#CCC(N)N=P.O  63.3 ± 0.6  40.2 ± 0.6
CCC1(O)CNSC1>>C/C=C1\CNSC1.O  78.0 ± 0.6  16.2 ± 0.6
N=C(CCO)OCO>>C=CC(=N)OCO.O  62.9 ± 0.6  7.8 ± 0.6